Computed reactions and their energies (gas phase, no zero-point energy; products apart; ±0.7 kcal/mol)

C[C@H:1]1[N:2]=C=C[NH:3][C@@:4]1(O)ON>>C(C=[NH:3])#[N:2].C/[CH:1]=[C:4](/O)ON
broken C1–N2, N3–C4
ΔE = -14.6 kcal/mol

C[C@H:1]1N=C=[CH:2]N[C@:3]1(ON)[OH:4]>>C/[CH:1]=N/[C][CH2:2]N[C:3](ON)=[O:4]
broken C1–C3, O4–H5; formed C2–H5
ΔE = -23.1 kcal/mol

C[C@H]1N=C=C[NH:1][C@:2]1(ON)[OH:3]>>CC(N=C=C[NH2:1])[C:2](ON)=[O:3]
broken N1–C2, O3–H4; formed N1–H4
ΔE = -29.5 kcal/mol

---

C[C@@:1]1([C@@H]2CC2=C=S)C(=[S:3])[CH2:2]1>>C[C@:1]1([C@@H]2CC2=C=S)C(=[CH2:2])[S:3]1
broken C1–C2; formed C1–S3
ΔE = -10.5 kcal/mol

C[C@:1]1([C@@H:2]2CC2=[C:3]=S)CC1=[S:4]>>C[C:1]1=C([S:4][C:3](=S)C2=[CH:2]C2)C1
broken C1–C2; formed C3–S4
ΔE = 25.7 kcal/mol

C[C@:1]1([C@H:2]2C(=C=S)[CH2:3]2)CC1=[S:4]>>C[C:1]1=C([SH:4])C1.S=C=C1[CH:2]=[CH:3]1
broken C1–C2, C3–H5; formed S4–H5
ΔE = 67.7 kcal/mol